Isomers by computed energy, kcal/mol (electronic energies, gas phase; best shapes found; ±0.6 kcal/mol)

| isomer | energy |
|---|---|
| C=C=CCC(N)=C=O | 0 |
| C=CC1(C)OC1=C=N | 18 |
| C=CC(=C)OC#CN | 20 |
| C=C1O[C][C@@]2(N)C[C@@H]12 | 22 |
| NC#COC1=CCC1 | 30 |
| C=CC1=[O+][C-]=C(N)C1 | 32 |

---

| isomer | energy |
|---|---|
| CS[C@@H]1C[C@@H](O)[C@H](C#N)C1 | 0 |
| CSC(CC=O)CCC#N | 6 |
| CSC(/C=C/O)CCC#N | 14 |
| CSC(CC=O)CC=C=N | 33 |
| CS[C@@H]1CC=C=N[C@@H](O)C1 | 39 |